Calculated relative energies of isomers, eV (gas phase, electronic energies; best shapes found; from a machine-learned potential, ±0.03 eV)

CN(C)C(C)(C)C(=N)C=O  0.00
CN1CC(N)(C=O)C1(C)C  0.01
CN(C)C(C)(C)C(N)=C=O  0.47
CN(C)[C@@]1(C)CO[C][C@H]1N  2.03

---

CC(=O)c1ccc(C2CC2)cc1  0.00
O=CCc1ccc(C2CC2)cc1  0.40
C/C=C/c1ccc(C2CO2)cc1  0.91
c1cc(C2CO2)ccc1C1CC1  1.32
O=C/C=C1/C=CC(C2CC2)=CC1  1.50

---

C/C(=C\O)[C@H]1OCC[Si@H](C)S1  0.00
C[Si@H]1[C@@H]2CO[C@@H](S2)[C@]1(C)CO  0.33
C=CSC(O[SiH2]C)/C(C)=C/O  0.46
C[C@@H]1[C@@H](O)C[SiH2][C@@H]2CO[C@H]1S2  0.53
C[SiH2][C@@H]1CO[C@H](/C(C)=C/O)S1  1.01
C=C([SiH2]C)SC(O)/C(C)=C/O  1.44

---

CC1=C(C)C(N)CCC1  0.00
C[C@@H]1CCC[C@H]2N[C@@]12C  0.51
CCC/C(C)=C(/C)C=N  0.59
C/C=C(\C)CCCC=N  0.78

---

C#CC(C)(CN)C(N)=O  0.00
C#CC(C)(CN)C(=N)O  0.66
C#C[C@@]1(C)CN[C@]1(N)O  1.13

---

C=C/C(N)=C1\C(=C)SC1(C)N  0.00
C=C=CC(N)(C=C)NC(C)=S  0.75
C=C=C1[C@]2(C)N[C@@]1(N)[C@@H](C)S2  0.99
C=C=C1[C@@](C)(S)N[C@@]1(N)C=C  1.59
C=C=C(N)NC(C)(S)C#CC  2.11
C=C=C1[C@@](C)([S-])[NH2+][C@@]1(N)C=C  2.22